Substituent effects on [R]CC(=O)CN ([1,3] hydrogen shift), calculated (electronic energies, gas phase; closed-shell steps only; lowest routes found; from a machine-learned potential, ±2 kJ/mol)

R = acetoxy: CC(=O)OCC(=O)CN → CC(=O)OC/C(O)=C\N

barrier, kJ/mol
CC(=O)CN → C/C(O)=C\N: 282
CC(=O)OCC(=O)CN → CC(=O)OC/C(O)=C\N: 286
CP(C)CC(=O)CN → CP(C)C/C(O)=C\N: 286
NCC(=O)CON=O → N/C=C(/O)CON=O: 287
NCC(=O)COS(=O)(=O)O → N/C=C(/O)COS(=O)(=O)O: 311